[R]C=CC with dimethylborane (addition): computed barriers for 6 substituents R (electronic energies, gas phase; relative to separate molecules; lowest routes found; ±3 kJ/mol)

R = cyclopropyl: C/C=C/C1CC1.CBC → CB(C)C(C)CC1CC1

R,barrier / kJ/mol,reaction energy / kJ/mol
cyclopropyl,10,-124
methoxycarbonyl,34,-129
H,12,-132
tert-butyl,19,-125
dimethylphosphino,13,-123
fluoromethyl,14,-129